[R]C(CC=C)=NO ([1,3] hydrogen shift): computed barriers against R (gas phase, no zero-point energy; closed-shell steps only; lowest routes found; machine-learned potential, ±0.6 kcal/mol)

R = methoxycarbonyl: C=CC/C(=N/O)C(=O)OC → C=C/C=C(/NO)C(=O)OC

R,barrier / kcal/mol,reaction energy / kcal/mol
chloromethyl,64.6,+8.4
bromo,67.7,+10.4
fluoromethyl,64.9,+8.8
methoxycarbonyl,63.8,+4.7
trifluoromethyl,63.8,+6.4